Lowest calculated barriers found (gas phase, no zero-point energy; products apart; closed-shell steps only; from a machine-learned potential)

CCC(C)C(=O)C(C)(N)N

| product | barrier (eV) | reaction energy (eV) |
|---|---|---|
| C=C(N)C(=O)C(C)CC.N | 3.07 ± 0.03 | 0.51 ± 0.03 |
| CC/C(C)=C(/O)C(C)(N)N | 3.24 ± 0.03 | 0.48 ± 0.03 |
| CC(=N)N.CCC(C)C=O | 3.89 ± 0.03 | 0.58 ± 0.03 |

C[C@@H](CN)[C@H](C)S

| product | barrier (eV) | reaction energy (eV) |
|---|---|---|
| C=CC(C)CN.S | 2.87 ± 0.02 | 0.90 ± 0.02 |
| C=C(C)C(C)S.N | 3.14 ± 0.02 | 0.50 ± 0.02 |
| CC=S.CCCN | 3.48 ± 0.02 | 0.97 ± 0.02 |
| C.CC(C=S)CN | 3.85 ± 0.09 | 0.82 ± 0.02 |
| C=N.CCC(C)S | 4.51 ± 0.02 | 0.93 ± 0.02 |

CC1(C)C=NC=CC1

| product | barrier (eV) | reaction energy (eV) |
|---|---|---|
| CC1(C)C=CC=NC1 | 1.85 ± 0.02 | -0.01 ± 0.02 |
| C=C/C=N\C=C(C)C | 2.17 ± 0.02 | 0.72 ± 0.03 |
| CC1(C)[C@H]2CC=N[C@H]21 | 2.60 ± 0.02 | 0.38 ± 0.02 |
| CC1=CN=CC(C)C1 | 2.66 ± 0.02 | -0.07 ± 0.02 |
| C[C@]12CCC=N[C@H]1C2 | 2.69 ± 0.03 | 0.35 ± 0.02 |
| CC1(C)C=C[C@H]2N[C@H]21 | 3.57 ± 0.03 | 0.68 ± 0.02 |